Calculated reaction energies (gas phase, no zero-point energy; relative to separate molecules; machine-learned potential, ±0.02 eV)

reactant: C(c1scc[cH:2]1)=[CH2:1].[SiH4:3]
product: C1=C[CH:2]([SiH3:3])/C(=C\[CH3:1])S1
bonds: broken Si3–H4; formed C1–H4, C2–Si3
reaction energy: -0.49 eV

reactant: C(c1scc[cH:2]1)=[CH2:1].[SiH4:3]
product: C1=C[CH2:2]/C(=C\[CH2:1][SiH3:3])S1
bonds: broken Si3–H4; formed C1–Si3, C2–H4
reaction energy: -0.45 eV

reactant: C=C[c:1]1cc[cH:2]s1.[SiH4:3]
product: C=C[C:1]1([SiH3:3])C=C[CH2:2]S1
bonds: broken Si3–H4; formed C1–Si3, C2–H4
reaction energy: -0.20 eV

reactant: C=C[c:1]1cc[cH:2]s1.[SiH4:3]
product: C=C[C@@H:1]1C=C[C@@H:2]([SiH3:3])S1
bonds: broken Si3–H4; formed C1–H4, C2–Si3
reaction energy: -0.25 eV

reactant: C(c1scc[cH:2]1)=[CH2:1].[SiH4:3]
product: C1=C[CH2:2]/C(=C/[CH2:1][SiH3:3])S1
bonds: broken Si3–H4; formed C1–Si3, C2–H4
reaction energy: -0.48 eV